Loss of hydrogen, calculated barrier and reaction energy (electronic energies, gas phase; products apart, ions in contact; closed-shell steps only; machine-learned potential)

(barrier, reaction energy; kcal/mol)
CCC([SiH3])(Br)CCO → CCC1(Br)CCO[SiH2]1.[H][H]: 40.3 ± 0.6, -11.0 ± 0.6
N/C=C1\CCCS1 → N=CC1=CCCS1.[H][H]: 65.2 ± 0.5, 30.4 ± 0.5
C=C(CC)C(S)S → C=C(CC)C(=S)S.[H][H]: 83.1 ± 0.5, 23.0 ± 0.5
CP(C)C=[NH2+] → CP(C)C#[NH+].[H][H]: 94.5 ± 0.4, 35.7 ± 0.3
C=[NH2+] → C#[NH+].[H][H]: 96.7 ± 0.3, 53.2 ± 0.2
[NH2+]=CBr → [H][H].[NH+]#CBr: 97.7 ± 0.2, 52.8 ± 0.2
[NH2+]=CC(F)(F)F → [H][H].[NH+]#CC(F)(F)F: 97.8 ± 0.4, 59.9 ± 0.4
[NH2+]=CC1CC1 → [H][H].[NH+]#CC1CC1: 98.8 ± 0.4, 45.4 ± 0.3
C=CC=[NH2+] → C=CC#[NH+].[H][H]: 100.5 ± 0.3, 50.6 ± 0.3
COC=[NH2+] → C[O+]=C=N.[H][H]: 105.8 ± 0.3, 63.1 ± 0.3